Calculated relative energies of isomers, kcal/mol (gas phase, no zero-point energy; best shapes found; from a machine-learned potential, ±0.2 kcal/mol)

C=CC=O  0.0
CC=C=O  0.6
O=C1CC1  21.0
CC#CO  29.6
C#COC  42.8
OC1=CC1  43.3